Easiest reactions found, calculated (electronic energies, gas phase; relative to separate molecules; from a machine-learned potential, ±4 kJ/mol)

product, barrier, reaction energy (kJ/mol)

C=CC=C.CS(=O)(=O)c1ccco1
C=C[C@@H]1C[C@H]2C=C[C@]1(S(C)(=O)=O)O2	100	-51
C=CC1COS(C)(=O)=C2OC=CC21	303	182
C/C=C/Cc1coc(S(C)(=O)=O)c1	315	-101